[R]CN with phosphaethene (addition): computed barriers against R (gas phase, electronic energies; relative to separate molecules; lowest routes found)

R = acetyl: C=P.CC(=O)CN → CPNCC(C)=O

barrier, kJ/mol
C=P.NCCc1ccccc1 → CPNCCc1ccccc1: 113 ± 3
C=P.NCc1ccco1 → CPNCc1ccco1: 109 ± 3
C=P.NCCC(=O)O → CPNCCC(=O)O: 115 ± 2
C=P.NCO → CPNCO: 117 ± 1
C=P.NCOc1ccccc1 → CPNCOc1ccccc1: 145 ± 3
C=P.N#CCCN → CPNCCC#N: 121 ± 2
C=P.NCCl → CPNCCl: 133 ± 2
C=P.NCCO → CPNCCO: 116 ± 2
C=P.CC(=O)CN → CPNCC(C)=O: 109 ± 2
C=P.NCC(N)=O → CPNCC(N)=O: 121 ± 2